Calculated reaction energies (gas phase, electronic energies; products apart; closed-shell steps only; from a machine-learned potential, ±0.03 eV)

product, reaction energy (eV)

**O=C1NC(=O)C(c2ccco2)N1**
O=C1C=NC(=O)N1.c1ccoc1	1.53
NC(=O)C(N=C=O)c1ccco1	0.66
NC(C(=O)N=C=O)c1ccco1	1.12
O=CNC(=O)/N=C/c1ccco1	0.94
**CC(=O)NCNC(C)=O**
C=NC(C)=O.CC(=N)O	1.88
CC(=O)NC/N=C(\C)O	0.71
C=C(O)NCNC(C)=O	1.13
C.CC(=O)NCN=C=O	0.84
**C=C(C(C)N)N(C)CO**
C/N=C(/C)C(C)N.C=O	0.86
C=C(NC)C(C)N.C=O	0.89
C[C-](C(C)N)/[N+](C)=C\O	1.46
C[C@H]1N[C@]1(C)N(C)CO	0.61
C[C@H](N)[C@H]1COCN1C	-0.02